Calculated reaction energies (gas phase, no zero-point energy; reactants and products apart; machine-learned potential)

**C/C=C(\O)N=S.CNCS**
1. CC/C(O)=N/SSCNC; ΔE -46 ± 1 kcal/mol
2. CN[C@@H](S)[C@H](C)/C(O)=N\S; ΔE -37 ± 2 kcal/mol
3. C=NCS.CC/C(O)=N\S; ΔE -15 ± 2 kcal/mol
4. CC(CNCS)/C(O)=N\S; ΔE -34 ± 2 kcal/mol